Computed reactions, easiest found (electronic energies, gas phase; relative to the pair in contact; products in contact; from a machine-learned potential, ±0.8 kcal/mol)

**C=C[O-].COC1=CC(=O)OC1=O**

| product | barrier (kcal/mol) | reaction energy (kcal/mol) |
|---|---|---|
| C=COC1(OC)C=C([O-])OC1=O | 8.7 | -2.0 |
| C=COC.O=C1C=C([O-])C(=O)O1 | 14.3 | -22.0 |

**C=C[O-].O=C1C=C(CF)C(=O)O1**

| product | barrier (kcal/mol) | reaction energy (kcal/mol) |
|---|---|---|
| C=COC1([O-])OC(=O)C=C1CF | 5.8 | -3.4 |
| C=CO.O=C1OC([O-])=C=C1CF | 12.8 | 11.6 |
| C=CO.O=C1OC([O-])=C/C1=C\F | 13.5 | -5.6 |